Lowest calculated barriers found (gas phase, no zero-point energy; reactants and products apart; closed-shell steps only)

Reactions of C=C(C)C(=O)/C(=C\C)C(C)O

| product | reaction energy (kJ/mol) | barrier (kJ/mol) |
|---|---|---|
| C=C[C@@]1([C@@H](C)O)C[C@H](C)C1=O | +8 ± 2 | 268 ± 9 |
| C.C=C(C)C(=O)/C(C=O)=C\C | +36 ± 2 | 366 ± 2 |

Reactions of C=C1C[Si]1(F)P.CNCOCF

| product | reaction energy (kJ/mol) | barrier (kJ/mol) |
|---|---|---|
| CN(COCF)C[C@@H]1C[Si@]1(F)P | -103 ± 4 | 168 ± 4 |
| CNCO[C@@H](F)C[C@H]1C[Si@@]1(F)P | -140 ± 4 | 367 ± 4 |

Reactions of C=C(c1cccs1)C1CC1

| product | reaction energy (kJ/mol) | barrier (kJ/mol) |
|---|---|---|
| C1=CC2CC(C3CC3)=C2S1 | +153 ± 3 | 238 ± 3 |
| C=C/C=C(\C)c1cccs1 | -47 ± 3 | 275 ± 9 |
| C=C(C)C(=C)c1cccs1 | -36 ± 3 | 302 ± 9 |